Computed reactions, easiest found (electronic energies, gas phase; products apart; ±0.4 kcal/mol)

{"reactant": "C=C=C(CO)C(=O)C=C(C)C", "reactions_kcal_mol": [{"product": "C=C=C=C(O)C=C(C)C.C=O", "barrier": 49.7, "reaction_energy": 41.8, "type": "loss of formaldehyde"}]}